Isomers by computed energy, kcal/mol (gas phase, no zero-point energy; best shapes found; from a machine-learned potential, ±0.6 kcal/mol)

| isomer | energy |
|---|---|
| C=C/C=C/CN=N | 0 |
| C#CC(N)CN=C | 3 |
| NN1CC=C=CC1 | 33 |

---

| isomer | energy |
|---|---|
| CC(C)/C(=C/CO)SS | 0 |
| CC(C)C1(SS)CCO1 | 4 |
| CC(C)C1(S)CCOS1 | 5 |
| CC(C)C(=S)CCOS | 18 |